Loss of formaldehyde: 10 computed examples (gas phase, no zero-point energy; closed-shell steps only; machine-learned potential, ±0.02 eV)

barrier in eV
C=C(CO)/C(Br)=C/CC → C=C/C(Br)=C/CC.C=O: 4.02
CC/C(=C\CO)NC → C=C(CC)NC.C=O: 2.66
N=C=C(Cl)CO → C=O.NC#CCl: 2.15
C/C(=C\SC=O)CN → C/C(C=S)=C/N.C=O: 3.48
CON1C[SiH2]N=C1O → C=O.OC1=NC[SiH2]N1: 2.08
CCC(C)/C=N/CO → C=O.CCC(C)C=N: 2.03
COC#CSC(=O)N1CO1 → C=O.COC#CSN=C=O: 1.09
C#C[C@@]1(OC)C[C@@H]1Cl → C=C=C1CC1Cl.C=O: 2.40
CCCC(=S)C(C)(Br)CO → C=O.CCCC(=S)C(C)Br: 4.05
COCSC(S)Cl → C=O.CSC(S)Cl: 3.48